Isomers, calculated energies in kJ/mol (gas phase, electronic energies; best shapes found)

CC1CCNC(C)(C)C1=N  0
CC1=C(N)C(C)(C)NCC1  8 ± 3
CC(C#N)CCNC(C)C  17 ± 3
C=NC(C)(C)C(=N)C(C)C  73 ± 3
C=CCCNC(C)(C)C=N  106 ± 3

C=C(C)C1=N[SiH2][SiH2]CC1  0
CC(C)=C1CC[SiH]2[SiH2]N12  18 ± 3
C=C(C)[C@@H]1CC[Si@@H]2[SiH2]N12  39 ± 3

N=C1CO[SiH2]C=C1O  0
Nc1coc([SiH3])c1O  156 ± 2
N=C1COC([SiH3])=C1O  182 ± 2
N=C1COC([SiH3])C1=O  191 ± 2
[NH2+]=C1COC([SiH3])=C1[O-]  238 ± 2
O=C([SiH3])/C(O)=C1\CN1  304 ± 2
N=C1[CH-][O+]=C([SiH3])C1O  369 ± 9

CO/N=C\CCC(C)=S  0
CO/N=C/CCC(C)=S  3 ± 3
C=C1CCCN(OC)S1  20 ± 3

CC1(C)NCCO1  0
CC(C)=NCCO  25 ± 2
C=C(C)NCCO  50 ± 2

C/C(O)=C/N=C(/C)CS  0
C/C(O)=C\N=C(/C)CS  19 ± 3
C=NC(C)(CS)C(C)=O  22 ± 3
C[C@@]1(O)C=N[C@@]1(C)CS  73 ± 3
C[C@@]1(CS)N[C@H]2O[C@]21C  122 ± 3

C/C=C1/C=CC(Cl)O1  0
C/C=C\C=C(\Cl)C=O  32 ± 2
C/C=C1/CC(Cl)=CO1  33 ± 2
C/C=C1/CC1(Cl)C=O  114 ± 2
C=C[C@@]12C[C@]1(Cl)CO2  178 ± 2

C/C(Cl)=C1/OCC1S  0
C[C@@H](Cl)[C@@]12OC[C@@H]1S2  12 ± 2
CC(S)(Cl)C1=CCO1  34 ± 2

C[C@@]1(F)CCC[C@@H]1Cl  0
C[C@@H]1CCC[C@@]1(F)Cl  1 ± 2
C[C@@H]1[C@H](F)CC[C@@H]1Cl  13 ± 2
C=C(F)CCCCCl  82 ± 2

C=C/C(C)=C\C=S  0
C=C=C(C)C(=C)S  70 ± 2
C=C=C(C)C1CS1  71 ± 2
C=C=C(C)/C=C/S  71 ± 2
C=C=C(C)/C=C\S  76 ± 2
CC#CCCC=S  77 ± 2
C=C=C(C)CC=S  83 ± 2
C#C/C(C)=C/CS  85 ± 2